Isomers by computed energy, kJ/mol (gas phase, electronic energies; best shapes found; machine-learned potential, ±3 kJ/mol)

isomer,energy
C/C(=N/S)C(N)C1CC1,0
C/C(=[NH+]/[S-])C(N)C1CC1,22
C[C@]1(NS)N[C@H]1C1CC1,65
C/C(=N/S)C([NH3+])[C-]1CC1,300

isomer,energy
CC(N)OC=S,0
NC(O)CC=S,35
N[C@H]1C[C@H](S)O1,62